Addition, calculated reaction energy (gas phase, electronic energies; relative to separate molecules; closed-shell steps only)

reaction energy in kcal/mol
C1=CC12N=N2.N/N=C/COCl → NN(/C=C/OCl)N1NC12C=C2: +2.3 ± 0.9
CP1C=CC1S.N=C=C1CO1 → CP1C(S)=C[C@H]1[C@]1(C=N)CO1: -56.8 ± 0.8
C=C(O)CN.N/C=C(/F)PF → N=C[C@](F)(C[C@H](O)CN)PF: -22.0 ± 0.8
C=C1[C@H]2[C@H](F)N12.C=NCC[SiH3] → C[C@]1(C/N=C/C[SiH3])[C@H]2[C@H](F)N21: -38.2 ± 0.8
C=C=C(C)ON.CO/N=C1/NS1 → C=CC(C)(ON)N(OC)C1=NS1: -31.0 ± 0.8
C1CC[SiH2]C1.C=C1CCC1=S → SC1=C(CC2CCC[SiH2]2)CC1: -17.9 ± 0.8
C/N=C(\F)N=N.CNC(C)P → C/N=C(\F)[N-][NH2+]PC(C)NC: -17.0 ± 0.8
C1=NC=NCC1.O=CCC(O)F → O[C@@H](C[C@H](O)F)C1N=CCC=N1: -18.8 ± 0.8
C=C1COOC1.O=CC1OC1=O → O=C1O[C@H]1[C@@H](O)CC1=COOC1: -21.8 ± 0.5
N=C(O)C(N)=O.ON1C/C1=C\S → N=C(O)[C@](N)(O)[C@]1(C=S)CN1O: -10.1 ± 0.8
CC(P)=C=O.CPNC(C)O → C/C(P)=C/OP(C)NC(C)O: -34.1 ± 0.8
CNC(=O)CCl.S=C1C=CCO1 → CN(C(=O)CCl)C1(S)C=CCO1: +3.6 ± 0.8
C1CC[SiH2]C1.C=C1CCC1=S → CC1=C(S[SiH]2CCCC2)CC1: -44.7 ± 0.8
F/C(S)=C1/CN1.O=C1C/C1=C/F → O=C1C[C@H]1[C@@H](F)[C@@](F)(S)C1=NC1: -38.9 ± 0.8
C1CC[SiH2]C1.C=C1CCC1=S → C[C@]1([C@@H]2CCC[SiH2]2)CCC1=S: -24.9 ± 0.8
FC#CC#CN1NO1.N=CC(O)(F)P → N=CC(F)(P)O/C(F)=C/C#CN1NO1: -41.7 ± 1.0
C1=NC=NCC1.O=CCC(O)F → O[C@H](F)C[C@@H](O)[C@@H]1CCN=C=N1: +11.2 ± 0.9
CC=C=C1CS1.N#CC1CN=N1 → C/C=C(/C1=[S+]C1)N1[N-]CC1C#N: +4.7 ± 2.2
CP(C)CS.O=COCBr → CP(C)CSC(O)OCBr: -1.7 ± 0.7
CC(C)=CPO.NC(CO)CCl → CC(C)(CPO)NC(CO)CCl: -13.9 ± 0.8
C1CCSNC1.S=COCCl → [S-]C(OCCl)[NH+]1CCCCS1: +6.6 ± 0.8
C=C1CN=C1F.CC1(C)OC1S → CC1(C)O[C@H]1S[C@@]1(C)CN=C1F: -28.0 ± 0.8
C=CC1=CNC1.C=CSC(=O)Cl → C=CS[C@H](Cl)O[C@H]1NC=C1C=C: +4.7 ± 0.8
CC1C(=N)N1O.N=C=C(O)CS → C[C@H]1N(O)[C@]1(N)[C@@](O)(C#N)CS: -62.6 ± 0.8
CC(O)N=C=O.O/N=C(\F)Cl → C[C@H](O)/N=C(/O)[C@](F)(Cl)N=O: +17.2 ± 0.8